Computed reactions, easiest found (gas phase, no zero-point energy; reactants and products apart; closed-shell steps only; from a machine-learned potential)

Reactions of C#CC1(NC)CCC(=C)O1
  CNC1=C=CCC(=O)CC1   barrier 31.8 ± 0.7 kcal/mol, reaction energy -11.2 ± 0.7 kcal/mol
  C#CC(O)(CC=C=C)NC   barrier 92.0 ± 0.7 kcal/mol, reaction energy 26.9 ± 0.7 kcal/mol
Reactions of C[Si](O)(O)CO.O=C1[C@@H]2S[C@H]12
  C[Si](O)(O)CO.OC1=C2SC12   barrier 43.7 ± 0.8 kcal/mol, reaction energy 32.9 ± 0.8 kcal/mol
Reactions of CC1(C(=S)Cl)OCO1
  C[C@]12OCO[C@@]1(Cl)S2   barrier 35.6 ± 0.6 kcal/mol, reaction energy -15.2 ± 0.6 kcal/mol
  C=O.CC(=O)C(=S)Cl   barrier 41.2 ± 0.6 kcal/mol, reaction energy -1.4 ± 0.6 kcal/mol
  C[C@]1(OC=O)S[C@@H]1Cl   barrier 52.6 ± 0.6 kcal/mol, reaction energy -28.4 ± 0.6 kcal/mol
Reactions of CC#CC1(C/C=C\C)C=C1
  C=C[C@H]1C[C@@]2(C#CC)C[C@@H]12   barrier 36.2 ± 0.4 kcal/mol, reaction energy -21.6 ± 0.4 kcal/mol
  CC1=C=C2C=C[C@H](C)[C@@H]1C2   barrier 76.5 ± 2.0 kcal/mol, reaction energy -5.0 ± 0.4 kcal/mol
Reactions of O=C1O[C@H](Cl)[C@@H]2CN1CN2
  C=[NH+][C@@H](CN=C=O)[C@H]([O-])Cl   barrier 45.3 ± 0.7 kcal/mol, reaction energy 39.4 ± 0.7 kcal/mol
  O=C1O[C-](Cl)C2CN1C[NH2+]2   barrier 65.0 ± 0.7 kcal/mol, reaction energy 61.5 ± 0.7 kcal/mol
  O[C@]12O[C@H](Cl)[C@@H]3CN1CN32   barrier 87.5 ± 0.7 kcal/mol, reaction energy 34.6 ± 0.7 kcal/mol
  O=CO[C@H](Cl)[C@@H]1C=NCN1   barrier 91.0 ± 0.7 kcal/mol, reaction energy 5.8 ± 0.7 kcal/mol
  CN1CN=CC(Cl)OC1=O   barrier 111.9 ± 0.7 kcal/mol, reaction energy 5.0 ± 0.7 kcal/mol
Reactions of CCC[Si](C)(C)OCC
  C=C.CCC[Si](C)(C)O   barrier 70.6 ± 0.6 kcal/mol, reaction energy 15.8 ± 0.6 kcal/mol
  CCC=[Si](C)C.CCO   barrier 76.1 ± 0.6 kcal/mol, reaction energy 77.3 ± 0.6 kcal/mol
  CC=O.CCC[SiH](C)C   barrier 78.0 ± 0.6 kcal/mol, reaction energy 45.5 ± 0.6 kcal/mol
  C.C=[Si](CCC)OCC   barrier 90.3 ± 0.6 kcal/mol, reaction energy 52.5 ± 0.6 kcal/mol
  C.CC/C=[Si](/C)OCC   barrier 94.5 ± 0.6 kcal/mol, reaction energy 52.3 ± 0.6 kcal/mol
Reactions of C=c1ooc(=S)c1=C.N=C=C=COO
  C=C1OOC2=C1CC(=C=N)C(OO)S2   barrier 4.7 ± 1.1 kcal/mol, reaction energy -45.4 ± 1.0 kcal/mol
  C=C1C(=S)OOC1(C)/C(C#N)=C\OO   barrier 16.7 ± 1.1 kcal/mol, reaction energy -58.3 ± 1.0 kcal/mol
  C=C1OOC(=S)C1(C)/C(C#N)=C\OO   barrier 17.1 ± 1.0 kcal/mol, reaction energy -57.6 ± 1.0 kcal/mol
Reactions of OCC(CO)CCl
  CC(Cl)(CO)CO   barrier 57.4 ± 0.6 kcal/mol, reaction energy -5.8 ± 0.5 kcal/mol
  C=C(CO)CO.Cl   barrier 60.0 ± 0.5 kcal/mol, reaction energy 17.9 ± 0.5 kcal/mol
  OCCC(Cl)CO   barrier 66.6 ± 0.5 kcal/mol, reaction energy -1.9 ± 0.5 kcal/mol
  C=C(CO)CCl.O   barrier 68.4 ± 0.5 kcal/mol, reaction energy 11.8 ± 0.5 kcal/mol
  O=CC(CO)CCl.[H][H]   barrier 93.2 ± 0.5 kcal/mol, reaction energy 24.6 ± 0.5 kcal/mol